Calculated reactions (gas phase, no zero-point energy; relative to separate molecules; closed-shell steps only)

{
 "reactant": "C#CCCO.O=c1[nH][nH]c(=S)o1",
 "reactions_kcal_mol": [
  {
   "product": "C=C=CCO.O=c1[nH]nc(S)o1",
   "barrier": 33.2,
   "error": 0.8
  },
  {
   "product": "O=C1NNC(S)(C=C=CCO)O1",
   "barrier": 37.2,
   "error": 0.8,
   "type": "addition"
  },
  {
   "product": "C#CCCO.O=c1[nH]nc(S)o1",
   "barrier": 43.3,
   "error": 0.8,
   "type": "hydrogen shift, carried by another molecule"
  },
  {
   "product": "C=C(CCO)n1[nH]c(=O)oc1=S",
   "barrier": 45.2,
   "error": 0.8,
   "type": "addition"
  },
  {
   "product": "C=C(CCO)n1[nH]c(=S)oc1=O",
   "barrier": 46.7,
   "error": 0.8,
   "type": "addition"
  },
  {
   "product": "C#CCCO.NN=C=O.O=C=S",
   "barrier": 52.6,
   "error": 0.9
  },
  {
   "product": "C#CCCOSC1NNC(=O)O1",
   "barrier": 71.0,
   "error": 0.8,
   "type": "addition"
  }
 ]
}
{
 "reactant": "C=C(N)PCF.CC(C=O)CO",
 "reactions_kcal_mol": [
  {
   "product": "C[C@H](CO)[C@H](O)CC(=N)PCF",
   "barrier": 27.6,
   "error": 0.8,
   "type": "addition"
  },
  {
   "product": "CC(CO)COCC(=N)PCF",
   "barrier": 50.2,
   "error": 0.8,
   "type": "addition"
  },
  {
   "product": "C=C(N)P(CF)[C@H](O)[C@@H](C)CO",
   "barrier": 56.6,
   "error": 2.2,
   "type": "addition"
  },
  {
   "product": "C[C@H]1[C@H](O)C[C@](N)(PCF)[C@@H]1O",
   "barrier": 60.1,
   "error": 0.8
  },
  {
   "product": "C[C@H](CO)C(=O)C[C@@H](N)PCF",
   "barrier": 89.5,
   "error": 0.9,
   "type": "addition"
  }
 ]
}
{
 "reactant": "C=C(CO)C(C)(F)NC",
 "reactions_kcal_mol": [
  {
   "product": "C=C(CO)/C(C)=N/C.F",
   "barrier": 27.0,
   "error": 0.6,
   "type": "loss of hydrogen fluoride"
  },
  {
   "product": "C=C(CO)C(=C)NC.F",
   "barrier": 37.4,
   "error": 0.6,
   "type": "loss of hydrogen fluoride"
  },
  {
   "product": "C=CC(C)(F)NC.C=O",
   "barrier": 93.2,
   "error": 0.6,
   "type": "loss of formaldehyde"
  }
 ]
}
{
 "reactant": "C=N/C(=C\\C)CC(=O)S",
 "reactions_kcal_mol": [
  {
   "product": "C=N/C(=C\\C)CC(O)=S",
   "barrier": 31.6,
   "error": 0.6,
   "type": "[1,3] hydrogen shift"
  },
  {
   "product": "C=NC(=C)CC.O=C=S",
   "barrier": 32.2,
   "error": 0.6
  },
  {
   "product": "C=C/C(CC(=O)S)=N\\C",
   "barrier": 35.5,
   "error": 0.7,
   "type": "[1,5] hydrogen shift"
  },
  {
   "product": "CC1CN=C1CC(=O)S",
   "barrier": 42.8,
   "error": 0.6,
   "type": "ring closure (ring of 4)"
  },
  {
   "product": "C/C=C1/C=C(S)OCN1",
   "barrier": 54.1,
   "error": 0.6
  },
  {
   "product": "C=NC(/C=C(/O)S)=C\\C",
   "barrier": 67.5,
   "error": 0.6,
   "type": "[1,3] hydrogen shift"
  }
 ]
}
{
 "reactant": "C#CNOC#C.N=C=C(N)O",
 "reactions_kcal_mol": [
  {
   "product": "C#CNOC(=C)C(=N)C(N)=O",
   "barrier": 16.3,
   "error": 0.8,
   "type": "addition"
  }
 ]
}
{
 "reactant": "CC1(Cl)C=CC=N1",
 "reactions_kcal_mol": [
  {
   "product": "CC1=NC=CC1Cl",
   "barrier": 27.7,
   "error": 0.5,
   "type": "[1,5] shift of a group"
  },
  {
   "product": "CC1C=CN=C1Cl",
   "barrier": 43.1,
   "error": 0.5,
   "type": "[1,5] shift of a group"
  },
  {
   "product": "Cc1cccn1Cl",
   "barrier": 47.9,
   "error": 0.5,
   "type": "[1,5] shift of a group"
  },
  {
   "product": "CC1=NC(Cl)C=C1",
   "barrier": 53.1,
   "error": 2.1,
   "type": "[1,3] shift of a group"
  },
  {
   "product": "Cn1cccc1Cl",
   "barrier": 53.7,
   "error": 0.5,
   "type": "[1,5] shift of a group"
  },
  {
   "product": "C=C1C=CC=N1.Cl",
   "barrier": 56.1,
   "error": 0.5,
   "type": "loss of hydrogen chloride"
  }
 ]
}
{
 "reactant": "C=C(C)[C@H](C(C)C)[C@@H](C)O",
 "reactions_kcal_mol": [
  {
   "product": "C=CC(C(=C)C)C(C)C.O",
   "barrier": 69.2,
   "error": 0.4,
   "type": "loss of water"
  },
  {
   "product": "C=C(C)/C(=C/C)C(C)C.O",
   "barrier": 74.2,
   "error": 0.4,
   "type": "loss of water"
  },
  {
   "product": "CC(C)[C@H]1[C@@H](C)CO[C@@H]1C",
   "barrier": 77.7,
   "error": 0.4
  },
  {
   "product": "C.C#C[C@H](C(C)C)[C@@H](C)O",
   "barrier": 121.7,
   "error": 0.4,
   "type": "loss of methane"
  }
 ]
}
{
 "reactant": "CCC(N)([SiH3])C#CN",
 "reactions_kcal_mol": [
  {
   "product": "CCC([NH3+])([SiH3])C#C[NH-]",
   "barrier": 50.4,
   "error": 0.6,
   "type": "[1,5] hydrogen shift"
  },
  {
   "product": "C=C.NC=C=C(N)[SiH3]",
   "barrier": 53.9,
   "error": 0.6,
   "type": "loss of ethylene"
  },
  {
   "product": "CCC1(N)[SiH2]/C1=C\\N",
   "barrier": 59.3,
   "error": 0.6
  },
  {
   "product": "C/C=C(/[SiH3])C#CN.N",
   "barrier": 73.0,
   "error": 0.6,
   "type": "loss of ammonia"
  },
  {
   "product": "CCC(=C=CN)N[SiH3]",
   "barrier": 73.3,
   "error": 0.6
  },
  {
   "product": "CCC(N)([SiH3])C=C=N",
   "barrier": 73.8,
   "error": 0.6
  }
 ]
}